Calculated reactions and barriers (gas phase, electronic energies; products apart; from a machine-learned potential)

C=[C:1]1C(C)=C[O:4][CH2:3][S:2]1>>C=[C:1]=C(C)C=[O:4].[S:2]=[CH2:3]
broken C1–S2, C3–O4
barrier 2.31 ± 0.02 eV   ΔE = +1.86 ± 0.02 eV

CC1=CO[CH2:3][S:2]C1=[CH2:1]>>CC1=CO[CH2:3][CH2:1]C1=[S:2]
broken S2–C3; formed C1–C3
barrier 3.44 ± 0.09 eV   ΔE = -0.39 ± 0.02 eV

CC1=[CH:2]OCSC1=[CH2:1]>>CC1=C2SCO[CH:2]1[CH2:1]2
formed C1–C2
barrier 3.60 ± 0.03 eV   ΔE = +2.41 ± 0.02 eV

CC1=CO[CH2:3]S[C:2]1=[CH2:1]>>CC1=CO[C@@H:3]2S[C@:2]12[CH3:1]
broken C3–H4; formed C1–H4, C2–C3
barrier 3.67 ± 0.09 eV   ΔE = -0.10 ± 0.02 eV

* * *

CC(=[CH2:1])[CH:2]1CN[CH2:3][O:4]1>>CC([CH3:1])=[CH:2]CN[CH:3]=[O:4]
broken C2–O4, C3–H5; formed C1–H5
barrier 2.36 ± 0.02 eV   ΔE = -0.79 ± 0.02 eV

C=C(C)C1C[NH:1][CH2:2][O:3]1>>C=C(C)C(C[N:1]=[CH2:2])[OH:3]
broken N1–H4, C2–O3; formed O3–H4
barrier 2.62 ± 0.02 eV   ΔE = +0.35 ± 0.02 eV

C[C:2](C1C[NH:3]CO1)=[CH2:1]>>C[C:2]1([CH3:1])C2C[N:3]1CO2
broken N3–H4; formed C1–H4, C2–N3
barrier 3.99 ± 0.03 eV   ΔE = +0.92 ± 0.02 eV